Computed reactions, easiest found (gas phase, no zero-point energy; products apart, ions in contact; machine-learned potential)

reaction, barrier, reaction energy (kcal/mol)
C=C=C=C(C)ONP -> C=C=C=C(C)[O-].[NH+]#[PH2] | 13.7 ± 0.6 | 8.2 ± 2.1
C=C=C=C(C)ONP -> C=C=CC(C)=O.N=P | 13.7 ± 0.6 | -40.0 ± 0.6
C=C=C=C(C)ONP -> C=C(C#CC)ONP | 59.7 ± 0.6 | -9.4 ± 0.6